Isomers, calculated energies in kJ/mol (gas phase, electronic energies; best shapes found)

O=C1CN[SiH]1CO  0
N=CC(=O)[SiH2]CO  56 ± 2
N=C=C(O)[SiH2]CO  133 ± 2
N=C/C(O)=[SiH]\CO  171 ± 2
[NH2+]=C/C([O-])=[SiH]\CO  172 ± 9